Calculated barriers (gas phase, no zero-point energy; closed-shell steps only)

COc1cc[c:1](CC(=O)C[OH:3])[cH:2]c1 → COC1=C[C@H:2]2[C@H:1](C=C1)CC(=O)C[O:3]2 (rearrangement): broken O3-H4; formed C1-H4, C2-O3; activation energy 78.7 ± 0.5 kcal/mol

COc1ccc(C[C:3](=O)[CH2:1][OH:2])cc1 → COc1ccc(C[CH:3]=O)cc1.[CH2:1]=[O:2] (loss of formaldehyde): broken C1-C3, O2-H4; formed C3-H4; activation energy 107.2 ± 0.5 kcal/mol


CC(=O)NCC(=O)C(O)S(=O)([CH3:1])=[O:2] → CC(=O)NCC(=O)C(O)S(=O)(=[CH2:1])[OH:2] ([1,3] hydrogen shift): broken C1-H3; formed O2-H3; activation energy 65.6 ± 0.9 kcal/mol

CC(=O)NCC([CH:1](O)S(C)(=O)=O)=[O:2] → CC(=O)NC/C(=[C:1](\O)S(C)(=O)=O)[OH:2] ([1,3] hydrogen shift): broken C1-H3; formed O2-H3; activation energy 67.0 ± 0.9 kcal/mol

CS(=O)(=O)C(O)C(=O)C[NH:1][C:2](=O)[CH3:3] → CS(=O)(=O)C(O)C(=O)C[N:1]=[C:2]=O.[CH4:3] (loss of methane): broken N1-H4, C2-C3; formed C3-H4; activation energy 89.9 ± 0.9 kcal/mol


OC[C:1](C[SH:3])=[O:2] → OC[C:1]1([OH:2])C[S:3]1 (rearrangement): broken S3-H4; formed C1-S3, O2-H4; activation energy 39.6 ± 0.4 kcal/mol

SC[C:3]([CH2:1][OH:2])=[O:4] → SC[CH:3]([CH:1]=[O:2])[OH:4] (rearrangement): broken C1-H5, O2-H6; formed C3-H5, O4-H6; activation energy 48.1 ± 0.4 kcal/mol

SC[C:2](C[OH:1])=[O:3] → SC[C:2]1([OH:3])C[O:1]1 (rearrangement): broken O1-H4; formed O1-C2, O3-H4; activation energy 56.7 ± 0.4 kcal/mol

O=[C:3]([CH2:1][OH:2])[CH2:4]S → S[CH3:4].[CH2:1]=[O:2].[O+]#[C-:3] (fragmentation): broken C1-C3, O2-H5, C3-C4; formed C4-H5; activation energy 72.5 ± 0.5 kcal/mol

O=[C:1](CO)[CH2:2][SH:3] → O=[CH:1]CO.[CH2:2]=[S:3] (fragmentation): broken C1-C2, S3-H4; formed C1-H4; activation energy 75.8 ± 2.0 kcal/mol


CC[NH:1][C:2](C)([NH2:3])[S:4]CF → CC[NH:1][C:2](C)=[NH:3].FC[SH:4] (fragmentation): broken N1-H5, C2-S4, N3-H6; formed N1-H6, S4-H5; activation energy 55.0 ± 0.6 kcal/mol


C/C(=[NH+]/C=C/C=O)[O:1][CH2:2][O:3][CH3:4] → C/C(=[NH+]/C=C/C=O)[O:1][CH3:4].[CH2:2]=[O:3] (loss of formaldehyde): broken O1-C2, O3-C4; formed O1-C4; activation energy 69.3 ± 0.8 kcal/mol


C[NH:1]C=C(N)[NH2:2] → C[NH2+:1]/C=C(/N)[NH-:2] ([1,4] hydrogen shift): broken N2-H3; formed N1-H3; activation energy 29.0 ± 0.4 kcal/mol

CNC=C([NH2:1])[NH2:2] → CN/C=C(/[NH3+:1])[NH-:2] ([1,3] hydrogen shift): broken N2-H3; formed N1-H3; activation energy 56.6 ± 0.4 kcal/mol